Loss of ethylene, calculated (electronic energies, gas phase; products apart; closed-shell steps only)

reaction energy in eV
C#CC(C)(CC)OCC>>C=C.C=C=C(C)OCC  1.02 ± 0.02
C#COC(Cl)C(C)(C)OCC>>C#COC(Cl)C(C)(C)O.C=C  0.74 ± 0.03
C=C(C(=O)F)C(C#N)CC>>C=C.C=C(C=C=N)C(=O)F  2.10 ± 0.03
CC/N=C(/O)ON>>C=C.N=C(O)ON  0.57 ± 0.02
CCSN>>C=C.NS  1.22 ± 0.01
C/C=C(\CCC)C(C)CC>>C/C=C(/CC)CCC.C=C  1.11 ± 0.02